Calculated barriers (gas phase, no zero-point energy; relative to separate molecules; closed-shell steps only)

# C[SiH2]C(O)O.NCOC(=O)F
- C.O=C(F)OCN[SiH2]C(O)O: barrier 237 ± 3 kJ/mol
- NCOC(O)(F)C[SiH2]C(O)O: barrier 348 ± 3 kJ/mol

---

# CC(C)(CF)OCN
- C=N.CC(C)(O)CF: barrier 227 ± 2 kJ/mol
- C=C(C)CF.NCO: barrier 289 ± 2 kJ/mol
- C=O.CC(C)(N)CF: barrier 307 ± 2 kJ/mol
- CCC(C)(F)OCN: barrier 347 ± 2 kJ/mol
- C.C=N.CC(=O)CF: barrier 358 ± 2 kJ/mol
- CC(C)CF.NC=O: barrier 380 ± 9 kJ/mol

---

# C=N/C(C=C=O)=C(/N)CSC
- C/N=C(C=C=O)\C(N)=C/SC: barrier 158 ± 3 kJ/mol
- C=N/C(=C/C=O)C(=N)CSC: barrier 159 ± 3 kJ/mol
- C=C(N)/C(C=C=O)=N\CSC: barrier 171 ± 3 kJ/mol
- CS[C@H]1CN=C(C=C=O)[C@H]1N: barrier 312 ± 3 kJ/mol

---

# C[BH-](C)[O+](C)CC(F)F
- C.CB(C)OCC(F)F: barrier 251 ± 3 kJ/mol
- CC(F)F.COB(C)C: barrier 276 ± 3 kJ/mol
- CBC.CO/C=C\F.F: barrier 304 ± 3 kJ/mol
- CBOCC(F)F.CC: barrier 321 ± 3 kJ/mol
- CBOC.CCC(F)F: barrier 341 ± 3 kJ/mol
- C=C(F)F.C[OH+][BH-](C)C: barrier 343 ± 3 kJ/mol
- CBC.COC(F)CF: barrier 421 ± 3 kJ/mol

---

# Fn1sccc1=S.NC1CN=CN1
- FN1SC=C[C@]1([S-])[NH2+][C@@H]1CN=CN1: barrier 82 ± 4 kJ/mol
- N[C@H]1C=N[C@H]([C@@H]2CSN(F)C2=S)N1: barrier 139 ± 4 kJ/mol

---

# C=C(O)C(C)(O)C(=C)S
- C=C([S-])C(C)(O)C(C)=[OH+]: barrier 109 ± 3 kJ/mol
- C/C(O)=C(\C)S.C=C=O: barrier 153 ± 3 kJ/mol
- C/C(O)=C(/C)S.C=C=O: barrier 163 ± 3 kJ/mol
- C=C(S)C(C)(O)C(C)=O: barrier 258 ± 3 kJ/mol
- C[C@]1(O)C(=O)CC[C@H]1S: barrier 275 ± 9 kJ/mol
- C=C(O)C(=C)C(=C)S.O: barrier 290 ± 3 kJ/mol
- C#CS.C/C(O)=C(/C)O: barrier 309 ± 3 kJ/mol